Calculated relative energies of isomers, kJ/mol (electronic energies, gas phase; best shapes found; from a machine-learned potential, ±2 kJ/mol)

isomer,energy
CC1=CC2CCCC2=C(C)C1,0
C=C1CC(C)=CC(CC)C1=C,75
C=C1C=C(C)[C@@H]2[C@@H](CC)[C@]12C,92

isomer,energy
O=C1CC=NC1S,0
OC1CC=NC1=S,16
OC1C=CN=C1S,40
C/C=N\C(=S)C=O,51
C=C/N=C1/SC1O,134

isomer,energy
CC(=O)N[C@@H]1C[C@H]1CCO,0
CC(=O)/N=C/C(C)CCO,12
C/C(O)=N\[C@@H]1C[C@H]1CCO,75
C=C(O)N[C@@H]1C[C@H]1CCO,117

isomer,energy
CC(=O)[C@@H]1C[C@H]1C1CCC1,0
O=CC[C@@H]1C[C@H]1C1CCC1,45
C1CC([C@@H]2C[C@H]2[C@H]2CO2)C1,132